Computed reactant, transition state and product (gas phase, no zero-point energy; ±1.2 kJ/mol)

C#C/C=C\C(C)=O → CC1=CC=C=CO1 (ring closure (ring of 6))

Start (Å)
C -0.325 -2.190 2.381
C -0.227 -1.066 1.951
C -0.120 0.303 1.587
C 0.008 0.796 0.343
C 0.061 -0.024 -0.895
C 0.209 0.747 -2.181
O -0.008 -1.235 -0.873
H -0.408 -3.199 2.700
H -0.147 1.003 2.413
H 0.079 1.869 0.226
H 0.230 0.059 -3.020
H -0.620 1.447 -2.295
H 1.127 1.335 -2.160

Saddle point (Å), 120 kJ/mol above the start
C -0.216 -1.726 1.368
C -0.236 -0.784 2.247
C -0.125 0.573 1.814
C 0.000 0.911 0.494
C 0.030 -0.073 -0.532
C 0.170 0.346 -1.963
O -0.058 -1.312 -0.297
H -0.266 -2.791 1.255
H -0.140 1.373 2.546
H 0.082 1.944 0.186
H 0.162 -0.524 -2.612
H -0.647 1.014 -2.234
H 1.102 0.894 -2.096

Product (Å), 91 kJ/mol from the start
C -0.193 -1.629 1.152
C -0.237 -0.797 2.240
C -0.128 0.555 1.838
C 0.005 0.970 0.509
C 0.032 0.024 -0.486
C 0.166 0.284 -1.948
O -0.066 -1.255 -0.168
H -0.253 -2.708 1.166
H -0.149 1.335 2.592
H 0.086 2.013 0.232
H 0.145 -0.655 -2.493
H -0.649 0.915 -2.298
H 1.103 0.796 -2.159

Bond lengths, start to saddle to product (Å; atoms in order): C1–O7 3.41, 1.72, 1.38